Partners for COCN=C=S: lowest computed barriers found (gas phase, no zero-point energy; relative to separate molecules; closed-shell steps only; from a machine-learned potential, ±2 kJ/mol)

| partner | products | barrier (kJ/mol) | reaction energy (kJ/mol) |
|---|---|---|---|
| hydrogen bromide | COCNC(=S)Br | 81 | -45 |
| hydrogen chloride | COCNC(=S)Cl | 104 | -39 |
| silane | COCN([SiH3])C=S | 153 | -132 |
| ethanol | CCO/C(S)=N\COC | 158 | -5 |
| phosphine | COCN(P)C=S | 239 | -64 |
| trimethylphosphine | COCNC(=S)CP(C)C | 329 | -69 |